Computed reactions, easiest found (gas phase, electronic energies; reactants and products apart; closed-shell steps only; machine-learned potential)

reaction, barrier, reaction energy (kcal/mol)
C#C/C=C/OCCC#C>>C#CC[C@H]1O[C@@H]1C=C=C  85.3 ± 0.4  4.6 ± 0.4
C#C/C=C/OCCC#C>>C#CC[C@H]1O[C@H]1C=C=C  85.9 ± 0.4  5.6 ± 0.4
C=CC/C=C/OCc1ccc(C)cc1>>Cc1ccc(COC2C=CCC2)cc1  65.3 ± 0.6  -16.3 ± 0.6
O=C(Cc1ccc(F)cc1)OP(=O)(O)O>>O=C(Cc1ccc(F)cc1)OP(=O)([O-])[OH2+]  50.8 ± 1.1  30.9 ± 1.1
O=C(Cc1ccc(F)cc1)OP(=O)(O)O>>O=C1CC2C=CC(F)=CC2OP(=O)(O)O1  61.3 ± 1.1  31.9 ± 1.1
O=C(Cc1ccc(F)cc1)OP(=O)(O)O>>O=P(O)(O)O/C(O)=C/c1ccc(F)cc1  79.3 ± 1.1  19.1 ± 1.1
C=COC[N+](=O)[O-]>>C1ON2COC1O2  39.2 ± 0.6  -2.8 ± 0.5
C=COC[N+](=O)[O-]>>C=[N+]([O-])OCC=O  49.3 ± 0.7  7.2 ± 0.5
C=COC[N+](=O)[O-]>>C=CO/C=[N+](\[O-])O  65.8 ± 0.5  16.8 ± 0.5
C=C(C)SO.C[C@H](N)[C@@H]1CS1>>CC(C)=S=O.C[C@H](N)[C@@H]1CS1  31.5 ± 0.8  -7.3 ± 0.8
C=C(C)SO.C[C@H](N)[C@@H]1CS1>>C[C@H](CN[C@@H](C)[C@@H]1CS1)SO  45.5 ± 0.8  -15.1 ± 0.8
C=C(/C(=C\O)OC)C(C)C>>CO/C(C=O)=C(/C)C(C)C  25.0 ± 0.4  -9.5 ± 0.4
C=C(/C(=C\O)OC)C(C)C>>CO/C(=C/O)[C@]1(C)C[C@H]1C  80.0 ± 2.1  6.3 ± 0.4
C=C(/C(=C\O)OC)C(C)C>>C=[O+][C-](CO)C(=C)C(C)C  81.1 ± 2.0  43.1 ± 0.4